[R][SiH2]Cl with phenol (addition): calculated barriers against R (gas phase, electronic energies; relative to separate molecules; lowest routes found; from a machine-learned potential, ±0.8 kcal/mol)

R = acetoxy: CC(=O)O[SiH2]Cl.Oc1ccccc1 → CC(=O)O[Si@H](Cl)[C@H]1C=CCC=C1O

R,barrier / kcal/mol,reaction energy / kcal/mol
carboxy,41.5,-2.0
mercapto,42.6,-0.1
cyano,44.2,-1.6
difluoromethyl,44.3,-0.7
vinyl,44.5,0.0
methoxy,44.7,-0.5
acetoxy,45.0,-1.1
H,46.2,0.6